O=C[SiH2]Cl with 12 partners: lowest calculated barriers found (gas phase, electronic energies; reactants and products apart; from a machine-learned potential)

- hydrogen chloride → OC(Cl)[SiH2]Cl (barrier 20 ± 2 kJ/mol, reaction energy -67 ± 1 kJ/mol)
- formic acid → O=COC(O)[SiH2]Cl (barrier 36 ± 2 kJ/mol, reaction energy -63 ± 2 kJ/mol)
- 2-methoxybutadiene → COC1=CCOC([SiH2]Cl)C1 (barrier 67 ± 3 kJ/mol, reaction energy -132 ± 3 kJ/mol)
- phenol → O=C1C=CC=C[C@H]1[C@@H](O)[SiH2]Cl (barrier 71 ± 3 kJ/mol, reaction energy -20 ± 3 kJ/mol)
- phosphaethene → O=C[SiH](Cl)CP (barrier 72 ± 2 kJ/mol, reaction energy -157 ± 2 kJ/mol)
- isoprene → CC1=CCOC([SiH2]Cl)C1 (barrier 74 ± 3 kJ/mol, reaction energy -132 ± 3 kJ/mol)
- hydrogen cyanide → ClC1OC=N[SiH2]1 (barrier 91 ± 2 kJ/mol, reaction energy -27 ± 2 kJ/mol)
- acetic acid → CC(O)O[SiH2]Cl.[C-]#[O+] (barrier 100 ± 2 kJ/mol, reaction energy -132 ± 2 kJ/mol)
- ammonia → NC(O)[SiH2]Cl (barrier 106 ± 2 kJ/mol, reaction energy -61 ± 1 kJ/mol)
- methanethiol → CSC(O)[SiH2]Cl (barrier 122 ± 2 kJ/mol, reaction energy -89 ± 2 kJ/mol)
- hydrazine → NN[SiH](Cl)C=O.[H][H] (barrier 132 ± 2 kJ/mol, reaction energy -52 ± 2 kJ/mol)
- ethanol → CCOC(O)[SiH2]Cl (barrier 134 ± 2 kJ/mol, reaction energy -74 ± 2 kJ/mol)